Calculated barriers (electronic energies, gas phase; ±0.5 kcal/mol)

{
 "reactant": "C#C[C@H]1[C@@H](O)N1C",
 "reactions_kcal_mol": [
  {
   "product": "C=C=CC(O)N=C",
   "barrier": 37.6
  },
  {
   "product": "C#C[CH-]/[N+](C)=C\\O",
   "barrier": 40.1,
   "type": "ring opening"
  },
  {
   "product": "C#CC(C=O)NC",
   "barrier": 43.7
  }
 ]
}